Computed reactant, transition state and product (electronic energies, gas phase; from a machine-learned potential, ±0.3 kcal/mol)

COC(C)=O.[OH-] → COC(C)([O-])O (addition)

Start (Å)
C -1.350 0.768 -0.923
C -0.877 0.161 0.352
O -1.381 -0.780 0.918
O 0.227 0.792 0.804
C 1.152 -0.073 1.464
H -2.381 0.491 -1.122
H -0.649 0.313 -1.646
H -1.218 1.849 -0.919
H 1.939 0.572 1.850
H 1.531 -0.754 0.696
H 0.670 -0.609 2.280
O 1.051 -0.812 -1.485
H 1.276 -1.602 -1.983

Saddle point (Å), 1.0 kcal/mol above the start
C -1.256 0.861 -1.002
C -0.689 0.108 0.163
O -1.235 -0.806 0.742
O 0.380 0.770 0.677
C 1.223 -0.066 1.459
H -2.150 0.354 -1.353
H -0.498 0.864 -1.779
H -1.503 1.880 -0.692
H 2.049 0.563 1.785
H 1.564 -0.869 0.801
H 0.689 -0.465 2.322
O 0.862 -0.990 -1.350
H 0.555 -1.891 -1.490

Product (Å), -14.3 kcal/mol from the start
C -1.166 0.908 -1.062
C -0.452 -0.130 -0.195
O -1.167 -0.764 0.666
O 0.666 0.658 0.381
C 1.363 -0.073 1.348
H -1.966 0.406 -1.603
H -0.481 1.374 -1.771
H -1.591 1.671 -0.411
H 2.103 0.596 1.794
H 1.886 -0.930 0.907
H 0.687 -0.446 2.121
O 0.209 -1.064 -1.134
H -0.101 -1.892 -0.757

Bond lengths, start to saddle to product (Å; atoms in order): C2-O12 2.83, 2.43, 1.48